Calculated reaction path (gas phase, electronic energies; ±3 kJ/mol)

COCCS(=O)(=O)Cl.O=P([O-])(O)O → COCCS(=O)(=O)OP(=O)(O)O.[Cl-] (substitution at sulfur)

Start (Å)
C -0.29 -0.11 0.99
S -1.02 1.49 0.93
O -0.85 2.10 -0.34
O -2.28 1.50 1.59
Cl 0.26 2.56 2.20
C 1.13 -0.18 0.40
O 1.97 -0.98 1.21
C 2.42 -0.32 2.36
H -1.01 -0.68 0.38
H -0.33 -0.40 2.03
H 1.56 0.82 0.29
H 1.07 -0.65 -0.58
H 2.97 0.60 2.09
H 1.61 -0.03 3.03
H 3.09 -1.00 2.88
O -2.14 -0.87 -1.15
P -1.34 -0.85 -2.41
O 0.08 -1.28 -2.40
O -2.11 -1.72 -3.55
O -1.48 0.62 -3.06
H -1.42 -2.20 -4.01
H -1.55 1.25 -2.34

Saddle point (Å), 28 kJ/mol above the start
C -0.17 -0.36 0.96
S -1.33 0.95 0.52
O -0.93 1.90 -0.48
O -2.59 0.90 1.16
Cl -0.29 2.22 2.24
C 1.20 -0.12 0.33
O 2.19 -0.83 1.05
C 2.62 -0.12 2.20
H -0.62 -1.28 0.61
H -0.12 -0.31 2.04
H 1.43 0.95 0.32
H 1.20 -0.51 -0.68
H 3.07 0.84 1.92
H 1.81 0.09 2.89
H 3.37 -0.74 2.69
O -1.99 -0.35 -0.89
P -1.37 -0.69 -2.24
O -0.27 -1.67 -2.28
O -2.58 -1.20 -3.16
O -1.00 0.70 -2.93
H -2.33 -2.08 -3.47
H -0.98 1.38 -2.24

Product (Å), -20 kJ/mol from the start
C -0.21 -0.05 1.12
S -1.48 0.56 0.09
O -1.03 1.74 -0.61
O -2.73 0.56 0.74
Cl 0.23 2.10 3.56
C 1.13 -0.18 0.39
O 2.03 -0.95 1.15
C 2.61 -0.20 2.22
H -0.57 -1.02 1.47
H -0.17 0.67 1.96
H 1.53 0.82 0.20
H 1.01 -0.71 -0.56
H 3.26 0.58 1.81
H 1.87 0.27 2.86
H 3.21 -0.91 2.79
O -1.57 -0.61 -1.03
P -1.25 -0.64 -2.61
O -0.13 -1.52 -2.93
O -2.62 -1.13 -3.23
O -1.18 0.85 -3.05
H -2.52 -2.04 -3.53
H -1.07 1.45 -2.27

Bond lengths, start to saddle to product (Å; atoms in order): S2-Cl5 2.10, 2.37, 4.16; S2-O16 3.34, 2.03, 1.63


O=C1NN2CN12 → N=NCN=C=O

Start (Å)
O -1.11 1.57 1.31
C -0.65 0.80 0.55
N 0.01 0.93 -0.69
N -0.14 -0.53 -0.92
N -0.68 -0.65 0.54
C 0.67 -1.06 0.13
H -0.45 1.49 -1.39
H 1.51 -0.47 0.46
H 0.79 -2.13 0.11

Saddle point (Å), 52 kJ/mol above the start
O -1.31 1.58 1.13
C -0.65 0.72 0.62
N 0.07 0.92 -0.70
N 0.07 -0.37 -1.06
N -0.53 -0.61 0.93
C 0.60 -1.04 0.11
H -0.49 1.49 -1.33
H 1.58 -0.65 0.42
H 0.61 -2.11 -0.03

Product (Å), -179 kJ/mol from the start
O -1.49 1.56 1.64
C -0.86 0.64 1.30
N -0.15 0.86 -1.12
N 0.52 -0.18 -1.17
N -0.25 -0.40 1.17
C 0.52 -0.93 0.09
H -0.09 1.31 -2.04
H 1.57 -1.00 0.38
H 0.18 -1.93 -0.16

Bond lengths, start to saddle to product (Å; atoms in order): C2-N3 1.41, 1.51, 2.53; N4-N5 1.56, 2.09, 2.47


C=C=NC(C#CF)CO → N#CCC(F)=C=CCO ([3,3] sigmatropic shift)

Start (Å)
C -2.15 1.52 -1.07
C -1.22 0.60 -1.00
N -0.40 -0.31 -1.00
C 0.78 -0.31 -0.11
C 0.80 0.78 0.86
C 0.77 1.68 1.65
F 0.75 2.64 2.49
C 0.80 -1.67 0.58
O 0.85 -2.72 -0.36
H -2.05 2.33 -1.77
H -3.00 1.47 -0.42
H 1.65 -0.25 -0.77
H -0.08 -1.75 1.23
H 1.69 -1.75 1.20
H 0.13 -2.58 -0.98

Saddle point (Å), 62 kJ/mol above the start
C 0.87 -1.59 1.46
C -0.29 -1.32 0.84
N -1.08 -0.66 0.22
C -0.54 0.85 -0.19
C 0.79 1.04 0.29
C 1.63 0.37 0.93
F 2.81 0.32 1.46
C -0.72 0.88 -1.69
O -2.05 0.64 -2.06
H 1.58 -2.24 0.96
H 0.89 -1.59 2.54
H -1.28 1.47 0.31
H -0.03 0.16 -2.14
H -0.46 1.87 -2.06
H -2.32 -0.18 -1.64

Product (Å), -187 kJ/mol from the start
C 0.72 -1.53 1.42
C -0.58 -1.73 0.79
N -1.59 -1.83 0.23
C -0.19 1.49 -0.28
C 0.65 0.73 0.38
C 1.31 -0.22 0.99
F 2.61 -0.12 1.31
C -0.48 1.29 -1.74
O -1.81 0.82 -1.89
H 1.38 -2.34 1.12
H 0.61 -1.58 2.50
H -0.77 2.23 0.25
H 0.25 0.60 -2.17
H -0.43 2.23 -2.28
H -1.88 -0.02 -1.41

Changing bonds at start, saddle and product (Å; atoms numbered as listed): N3-C4 1.47, 1.65, 3.64; C1-C6 3.99, 2.17, 1.50